Isomers by computed energy, kcal/mol (gas phase, no zero-point energy; best shapes found)

C=C1C(=O)C=C(OP)OC1C  0.0
C=C1C(O)=C=C(OP)OC1C  41.9 ± 0.8
C=C(C(=O)C#COP)C(C)O  46.4 ± 0.8
C=C(C(=O)/C=[C-]/[O+]=P)C(C)O  72.4 ± 2.2